Easiest reactions found, calculated (electronic energies, gas phase; reactants and products apart; closed-shell steps only; from a machine-learned potential)

C/C=N\P(C)Br.N=CC(O)S
  C=CN(NCC(O)S)P(C)Br   Ea = 53 ± 1 kcal/mol   reaction energy 6 ± 1 kcal/mol

C/N=C\[C@H](Br)[C@@H](C)Cl
  Br.C=N/C=C/C(C)Cl   Ea = 46 ± 1 kcal/mol   reaction energy 17 ± 1 kcal/mol
  C=N/C=C\Br.CCCl   Ea = 81 ± 2 kcal/mol   reaction energy 25 ± 1 kcal/mol
  CN[C][C@H](Br)[C@@H](C)Cl   Ea = 84 ± 1 kcal/mol   reaction energy 23 ± 1 kcal/mol

C#CCN=C.N=CNCCN
  C=NCC(=C)N/C=N\CCN   Ea = 48 ± 1 kcal/mol   reaction energy -35 ± 1 kcal/mol

C#C/N=C/CO.O=NCS
  C#C[N-]C(CO)[N+](=O)CS   Ea = 10 ± 1 kcal/mol   reaction energy 2 ± 1 kcal/mol
  C#CNC(CO)O/N=C/S   Ea = 28 ± 1 kcal/mol   reaction energy -31 ± 1 kcal/mol
  O=NCSC=C=NCCO   Ea = 38 ± 1 kcal/mol   reaction energy -32 ± 1 kcal/mol

CN1CCOC1(C)NO
  C=C(NO)N(C)CCO   Ea = 49 ± 1 kcal/mol   reaction energy 17 ± 1 kcal/mol
  C[NH+]1CCOC1(C)[N-]O   Ea = 50 ± 1 kcal/mol   reaction energy 44 ± 1 kcal/mol
  CNCCO/C(C)=N/O   Ea = 55 ± 1 kcal/mol   reaction energy 3 ± 1 kcal/mol
  C=C(NO)OCCNC   Ea = 75 ± 1 kcal/mol   reaction energy 20 ± 1 kcal/mol
  C=CN(C)C(C)(O)NO   Ea = 88 ± 1 kcal/mol   reaction energy 6 ± 1 kcal/mol
  COCC/N=C(/C)NO   Ea = 101 ± 1 kcal/mol   reaction energy 15 ± 1 kcal/mol

CC1NSN=C1C(N)N
  CC1=C(C(N)N)N=[SH]N1   Ea = 51 ± 1 kcal/mol   reaction energy 37 ± 1 kcal/mol
  CC1NSN=C1C=N.N   Ea = 54 ± 1 kcal/mol   reaction energy 11 ± 1 kcal/mol
  C[C@H]1N=S=N[C@@H]1C(N)N   Ea = 58 ± 1 kcal/mol   reaction energy 12 ± 1 kcal/mol
  CC(=N)C(N=S)C(N)N   Ea = 62 ± 1 kcal/mol   reaction energy 27 ± 2 kcal/mol
  C[C@H]1NSN[C@]12N[C@H]2N   Ea = 64 ± 1 kcal/mol   reaction energy 23 ± 1 kcal/mol
  C=C/C(=N\SN)C(N)N   Ea = 73 ± 1 kcal/mol   reaction energy 15 ± 1 kcal/mol

O=C=C(CO)/N=C/CF
  O=C1C(CO)=NC1CF   Ea = 31 ± 1 kcal/mol   reaction energy -4 ± 1 kcal/mol
  C=O.OC#C/N=C/CF   Ea = 57 ± 1 kcal/mol   reaction energy 53 ± 1 kcal/mol
  C=C/N=C(/CO)C(=O)F   Ea = 63 ± 1 kcal/mol   reaction energy -21 ± 1 kcal/mol
  N#CCF.OC#CCO   Ea = 67 ± 1 kcal/mol   reaction energy 36 ± 1 kcal/mol
  C=O.O=C=C/N=C/CF   Ea = 68 ± 1 kcal/mol   reaction energy 20 ± 1 kcal/mol

FC#C/C=C\S.O/N=C(\Cl)N=S
  ON/C(Cl)=N\SS/C=C\C#CF   Ea = 1 ± 1 kcal/mol   reaction energy -35 ± 1 kcal/mol
  ON(C(F)=C=CC=[SH+])/C(Cl)=N/[S-]   Ea = 16 ± 2 kcal/mol   reaction energy -10 ± 2 kcal/mol
  ON1C(Cl)=NSC(/C=C\S)=C1F   Ea = 23 ± 1 kcal/mol   reaction energy -75 ± 1 kcal/mol
  ON1C(Cl)=NS[C@H](S)[C@@H]1C#CF   Ea = 25 ± 2 kcal/mol   reaction energy -41 ± 1 kcal/mol
  O[N-]C(Cl)(N=S)C(F)=C=CC=[SH+]   Ea = 28 ± 2 kcal/mol   reaction energy 17 ± 2 kcal/mol